Calculated reactions and barriers (electronic energies, gas phase; products apart; ±0.6 kcal/mol)

CC/C(=[CH:1]\C)[S:2][CH2:3][CH3:4] → CCC([CH2:1]C)=[S:2].[CH2:3]=[CH2:4] (loss of ethylene): broken S2–C3, C4–H5; formed C1–H5; barrier 48 kcal/mol; ΔE = +23 kcal/mol

---

O=C(CS)C[CH:1]([OH:2])[SH:3] → O=C(CS)C[CH:1]=[S:3].[OH2:2] (loss of water): broken C1–O2, S3–H4; formed O2–H4; barrier 37 kcal/mol; ΔE = +15 kcal/mol

OC(S)C[C:1](C[SH:3])=[O:2] → O[C@@H](S)C[C@:1]1([OH:2])C[S:3]1 (rearrangement): broken S3–H4; formed C1–S3, O2–H4; barrier 40 kcal/mol; ΔE = +9 kcal/mol

O=C(CS)C[CH:1]([OH:2])[SH:3] → O=C(CS)C[CH:1]=[O:2].[SH2:3] (loss of hydrogen sulfide): broken C1–S3, O2–H4; formed S3–H4; barrier 51 kcal/mol; ΔE = +14 kcal/mol

O=C(CS)[CH2:2][CH:1](O)[SH:3] → O=C(CS)/[CH:2]=[CH:1]/O.[SH2:3] (loss of hydrogen sulfide): broken C1–S3, C2–H4; formed S3–H4; barrier 59 kcal/mol; ΔE = +17 kcal/mol

O=[C:1](CC(O)S)[CH2:2][SH:3] → O=[CH:1]CC(O)S.[CH2:2]=[S:3] (fragmentation): broken C1–C2, S3–H4; formed C1–H4; barrier 115 kcal/mol; ΔE = +33 kcal/mol